Isomers by computed energy, kJ/mol (electronic energies, gas phase; best shapes found; ±1.3 kJ/mol)

isomer,energy
C[C@@H]1CCC(=O)[C@H]1O,0
C[C@@H]1CCC(=O)[C@@H]1O,3
CC1CCC(O)=C1O,44
CCC(C)C(O)=C=O,137

---

isomer,energy
CCCC1(C)SOC1=O,0
CC/C=C(/C)C(=O)OS,19
C/C=C/C(C)=C(\O)OS,109